Calculated reaction energies (electronic energies, gas phase; relative to separate molecules; from a machine-learned potential, ±0.03 eV)

Reactions of CC#CC=C=O.FB(F)F
→ CC#CC(B(F)F)C(=O)F: reaction energy 0.22 eV
→ CC(=C=CC(=O)F)B(F)F: reaction energy -0.10 eV
→ CC(F)(B(F)F)C1=CC1=O: reaction energy 1.54 eV
→ C=C(C1=CC1=[OH+])[B-](F)(F)F: reaction energy 1.04 eV
→ C=C=C=C/C=[O+]\[B-](F)(F)F: reaction energy -0.09 eV  (addition)